Calculated reaction energies (gas phase, electronic energies; relative to the pair in contact; products in contact; closed-shell steps only; machine-learned potential, ±0.7 kcal/mol)

From CC(=N)C(F)(F)F.C[O-]
1. CC(NC[O-])C(F)(F)F; reaction energy -35 kcal/mol

* * *

From CC(=N)c1ccc(C#N)cc1.C[O-]
1. CC(=N)c1[c-]cc(C#N)cc1.CO; reaction energy 3 kcal/mol

* * *

From C=[O+]C.CC(=N)OC(C)=O
1. C/[O+]=C(\C)OC(C)=N.C=O; reaction energy -4 kcal/mol

* * *

From C=[O+]C.CC=N
1. C/C=[NH+]\COC; reaction energy -37 kcal/mol

* * *

From C=[O+]C.N=CCc1ccc(Cl)cc1
1. C/[NH+]=C/Cc1ccc(Cl)cc1.C=O; reaction energy -42 kcal/mol

* * *

From C=[O+]C.COC(=O)C(C)=N
1. C=O.CO/C(=[O+]\C)C(C)=N; reaction energy 0 kcal/mol

* * *

From CC(=N)[Si](C)(C)C.O=N[O-]
1. CC(=N)[Si](C)(C)[O-].CN=O; reaction energy -17 kcal/mol
2. C[Si](C)(C)C.O=NO.[C-]#N; reaction energy -5 kcal/mol

* * *

From COc1ccc(CC=N)cc1.O=N[O-]
1. COc1ccc(CC=[N-])cc1.O=NO; reaction energy 39 kcal/mol
2. C=C[NH-].COc1ccc(ON=O)cc1; reaction energy 45 kcal/mol

* * *

From CC=N.O=N[O-]
1. C.O=NO.[C-]#N; reaction energy -2 kcal/mol
2. CN=O.N=C[O-]; reaction energy 2 kcal/mol
3. C=CN[O-].N=O; reaction energy 66 kcal/mol

* * *

From CS(=O)(=O)CC=N.O=N[O-]
1. CS(=O)([O-])=CC=N.O=NO; reaction energy 12 kcal/mol
2. CS(=O)(=O)CN=O.N=C[O-]; reaction energy 8 kcal/mol
3. CON=O.N=CCS(=O)[O-]; reaction energy 15 kcal/mol